Calculated reaction energies (gas phase, electronic energies; products apart; closed-shell steps only; machine-learned potential, ±0.6 kcal/mol)

Reactant: C=C(F)NC1CCP1C
Product: CC(=N)F.CP1C=CC1
Reaction energy: 8.9 kcal/mol

Reactant: C=C(F)NC1CCP1C
Product: C=C=NC1CCP1C.F
Reaction energy: 20.1 kcal/mol

Reactant: C=C(F)NC1CCP1C
Product: C/C(F)=N/C1CCP1C
Reaction energy: -9.9 kcal/mol


Reactant: CNC(C)(NN)ON
Product: CN/C(C)=N/N.NO
Reaction energy: 7.4 kcal/mol


Reactant: CN1CC(O)C(CCCl)=N1
Product: Cn1ccc(CCCl)n1.O
Reaction energy: -15.8 kcal/mol

Reactant: CN1CC(O)C(CCCl)=N1
Product: C[NH+]1CC(O)=C(CCCl)[N-]1
Reaction energy: 39.6 kcal/mol

Reactant: CN1CC(O)C(CCCl)=N1
Product: [CH2-]/[N+](C)=N\C(=C/O)CCCl
Reaction energy: 36.0 kcal/mol

Reactant: CN1CC(O)C(CCCl)=N1
Product: C/N=C/C(O)C(=N)CCCl
Reaction energy: -7.1 kcal/mol

Reactant: CN1CC(O)C(CCCl)=N1
Product: C.OC1=C(CCCl)N=NC1
Reaction energy: 12.0 kcal/mol

Reactant: CN1CC(O)C(CCCl)=N1
Product: CN(C)/N=C(\C=O)CCCl
Reaction energy: 17.8 kcal/mol


Reactant: C#CC(C)SC=C
Product: CC=C=CCC=S
Reaction energy: -5.0 kcal/mol

Reactant: C#CC(C)SC=C
Product: C=C=CC.C=C=S
Reaction energy: 19.5 kcal/mol

Reactant: C#CC(C)SC=C
Product: C#CC=C.CC=S
Reaction energy: 19.0 kcal/mol

Reactant: C#CC(C)SC=C
Product: CC1=C=CC(C)S1
Reaction energy: 13.4 kcal/mol